Isomers, calculated energies in kJ/mol (electronic energies, gas phase; best shapes found; ±2 kJ/mol)

CSC1(C)CCC(=O)O1  0
C=C(CCC(=O)O)SC  40
CC1(C)CCC(=O)OS1  62
COC(=O)CCC(C)=S  69
CSC1(C)CC=C(O)O1  107
CSC(C)(O)CC=C=O  136

---

CC(=O)OCCC#N  0
CC1=NCOC(=O)C1  17
C=NC(=C)OC(C)=O  108
C=C=NCOC(C)=O  129
C#CNCOC(C)=O  173
C=C1NCOC(=C)O1  174
C=C=NCOC(=C)O  242

---

C/N=C(\C)O/C=C\N  0
CC(C)=NNCC=O  38
CC1(C)NNC=CO1  43
C=C(C)NNCC=O  79
C=C(C)O/C=C\NN  129

---

[BH2-]=C/[N+](C)=C\C#CC  0
B[C@@H]1[C@@H](C#CC)N1C  37
BC(C=C=C=C)NC  50
[BH2-]=C1C(C#CC)[NH+]1C  126